[1,2] hydrogen shift, calculated reaction energy and barrier (electronic energies, gas phase; closed-shell steps only)

(reaction energy, barrier; kJ/mol)
BSC(C)(Cl)N1CB1CC>>BSC(C)(Cl)[N+]1=C[BH-]1CC  100 ± 3  215 ± 3
CC(C)(C)/C(CO)=N/S>>CC(C)(C)/C(CO)=[NH+]/[S-]  -2 ± 3  187 ± 3
C=C(C(N)=S)C(CSC)N=O>>C=C(C(N)=S)/C(CSC)=[NH+]\[O-]  -51 ± 3  195 ± 3
CC1OPC=C1N>>CC1[OH+]P=C[C-]1N  222 ± 2  284 ± 2
CCC/C(=N/O)PCC>>CCC/C(=[NH+]/[O-])PCC  40 ± 3  234 ± 3
N[C@H](O)[C@@H]1ON=C[C@@]1(Cl)CBr>>N[C@H](O)[C@@H]1ON[C][C@@]1(Cl)CBr  148 ± 3  326 ± 3
CC1=C(N)C=NOC1Cl>>CC1=C(N)[C]NOC1Cl  132 ± 3  307 ± 3
COC(S)C1CN=NC1>>CO[C@H](S)[C@H]1C=[NH+][N-]C1  90 ± 3  288 ± 3
CC(=C=C1NO1)C=S>>CC(=C=C1[N-][OH+]1)C=S  146 ± 3  214 ± 9
CC1(C(=O)F)CN=N1>>CC1(C(=O)F)C=[NH+][N-]1  109 ± 2  307 ± 2
COC(O)BC=O>>COC(O)[BH2-]C#[O+]  -107 ± 2  27 ± 2
CC(=S)/N=C1/CCN1O>>CC(=S)/N=C1/CC[NH+]1[O-]  133 ± 3  269 ± 3